Lowest calculated barriers found (gas phase, electronic energies; machine-learned potential)

**O=C1C2CC(=CSN2)N1[SiH3]**

| product | barrier (kcal/mol) | reaction energy (kcal/mol) |
|---|---|---|
| C=C(C=S)N([SiH3])C(=O)C=N | 25.6 ± 0.7 | -14.1 ± 0.8 |
| O=C1[C@H]2C[C@H](C=[S+]N2)N1[SiH2-] | 48.6 ± 0.7 | 21.6 ± 2.1 |
| O=C1N=C(C=S)CC1N[SiH3] | 51.8 ± 0.7 | -24.4 ± 0.7 |
| N=C1C/C(=C\[S-])[N+]([SiH3])=C1O | 75.9 ± 0.7 | -7.2 ± 2.1 |